Computed barriers for different R in [R]CS(N)(=O)=O ([1,3] hydrogen shift) (electronic energies, gas phase; closed-shell steps only; lowest routes found)

R = oxiranyl: NS(=O)(=O)CC1CO1 → NS(=O)(O)=CC1CO1

| R | barrier (eV) | reaction energy (eV) |
|---|---|---|
| carboxy | 2.38 ± 0.02 | 1.48 ± 0.02 |
| cyano | 2.55 ± 0.02 | 1.70 ± 0.02 |
| silyl | 2.73 ± 0.02 | 1.72 ± 0.02 |
| dimethylphosphino | 2.75 ± 0.02 | 1.88 ± 0.02 |
| trifluoromethyl | 2.76 ± 0.03 | 1.88 ± 0.03 |
| acetyl | 2.79 ± 0.02 | 1.46 ± 0.02 |
| methylsulfinyl | 2.82 ± 0.02 | 1.75 ± 0.02 |
| bromo | 2.82 ± 0.02 | 2.11 ± 0.02 |
| chloromethyl | 2.83 ± 0.02 | 1.96 ± 0.02 |
| fluoromethyl | 2.83 ± 0.02 | 1.87 ± 0.02 |
| methylthio | 2.83 ± 0.02 | 1.94 ± 0.02 |
| methoxymethyl | 2.87 ± 0.02 | 1.85 ± 0.02 |
| chloro | 2.89 ± 0.02 | 2.20 ± 0.02 |
| cyanomethyl | 2.90 ± 0.02 | 2.04 ± 0.02 |
| acetamido | 2.91 ± 0.03 | 2.07 ± 0.03 |
| carboxymethyl | 2.92 ± 0.03 | 1.88 ± 0.03 |
| methoxy | 2.93 ± 0.02 | 2.24 ± 0.02 |
| oxiranyl | 2.94 ± 0.02 | 2.03 ± 0.02 |
| acetoxy | 2.96 ± 0.03 | 2.16 ± 0.03 |
| allyl | 2.96 ± 0.02 | 2.13 ± 0.02 |
| isopropyl | 2.99 ± 0.02 | 2.13 ± 0.02 |
| hydroxymethyl | 2.99 ± 0.02 | 2.11 ± 0.02 |
| aminomethyl | 3.00 ± 0.02 | 2.10 ± 0.02 |
| isopropenyl | 3.01 ± 0.02 | 2.01 ± 0.02 |
| hydroxy | 3.04 ± 0.02 | 2.39 ± 0.02 |
| phenyl | 3.04 ± 0.03 | 2.00 ± 0.03 |
| 4-fluorophenyl | 3.05 ± 0.04 | 2.01 ± 0.04 |
| methyl | 3.05 ± 0.02 | 2.17 ± 0.02 |
| fluoro | 3.06 ± 0.02 | 2.40 ± 0.02 |
| propargyl | 3.06 ± 0.02 | 2.13 ± 0.02 |
| 4-methylphenyl | 3.06 ± 0.04 | 2.04 ± 0.04 |
| ethyl | 3.07 ± 0.02 | 2.16 ± 0.02 |
| 4-methoxyphenyl | 3.07 ± 0.04 | 2.06 ± 0.04 |